Hydrogen shift, calculated barrier and reaction energy (gas phase, electronic energies; closed-shell steps only)

(barrier, reaction energy; kcal/mol)
N#CC1=CNCCO1 | N#C[C-]1C=NCC[OH+]1 | 72.7 ± 0.6 | 60.0 ± 0.6
CC1(F)NCCN1CCl | CC1(F)[NH2+]C[CH-]N1CCl | 83.3 ± 0.6 | 79.4 ± 0.7
CN(C)C1=CPCC1=O | C[N+](C)=C1C=PCC1[O-] | 65.3 ± 0.6 | 41.6 ± 0.7
OC(Cl)/C=C/c1ccncc1 | O/C(Cl)=C\C=C1\C=CN=CC1 | 85.0 ± 0.8 | 24.6 ± 0.8
C=CC(O)c1ccccc1 | C=C/C(O)=C1/C=CC=CC1 | 88.0 ± 0.5 | 22.5 ± 0.5
N#CC1=CNCCO1 | N#CC1=C[NH2+]C[CH-]O1 | 83.1 ± 0.6 | 72.1 ± 0.6
CP(C)/C=C/C(O)c1ccc(N)cc1 | CP(C)/C=C/C(O)C1=CCC(=N)C=C1 | 82.2 ± 1.0 | 28.1 ± 1.0
C=CC(SC#N)c1ccc(F)cc1 | C=C/C(SC#N)=C1/C=CC(F)=CC1 | 89.7 ± 0.9 | 26.3 ± 0.9
Nc1ccc(C(O)/C=C/C2CC2)cc1 | N=C1C=CC(C(O)/C=C/C2CC2)=CC1 | 82.9 ± 1.0 | 26.8 ± 1.0
CC(C)(C)/C=C/C(O)c1ccncc1 | CC(C)(C)/C=C/C(O)=C1/C=CN=CC1 | 88.5 ± 1.0 | 20.5 ± 1.0